Lowest calculated barriers found (gas phase, no zero-point energy; reactants and products apart; machine-learned potential, ±0.04 eV)

reaction, barrier, reaction energy (eV)
O=COC1CC1.OCPC(F)F>>OC(OCPC(F)F)OC1CC1  1.81  -0.08
O=COC1CC1.OCPC(F)F>>OCP(C(F)F)C(O)OC1CC1  2.52  0.07
O=COC1CC1.OCPC(F)F>>C=O.OCP(OC1CC1)C(F)F  2.91  0.36